Calculated reactions and barriers (gas phase, electronic energies; relative to separate molecules; from a machine-learned potential, ±0.6 kcal/mol)

CC(=[O:3])[OH:4].[SiH3][C:2]1=[CH:1]CC1 → CC([O:3][C@H:1]1CC[C@@H:2]1[SiH3])=[O:4] (addition): broken O4-H5; formed C1-O3, C2-H5; barrier 30.5 kcal/mol   reaction energy -19.5 kcal/mol

CC(=[O:3])[OH:4].[SiH3][C:2]1=[CH:1]CC1 → CC([O:3][C:2]1([SiH3])CC[CH2:1]1)=[O:4] (addition): broken O4-H5; formed C1-H5, C2-O3; barrier 34.2 kcal/mol   reaction energy -15.2 kcal/mol

OC([CH3:3])=[O:4].[SiH3][C:2]1=[CH:1]CC1 → OC(=[CH2:3])[O:4][C@@H:1]1CC[C@H:2]1[SiH3] (addition): broken C3-H5; formed C1-O4, C2-H5; barrier 45.8 kcal/mol   reaction energy +9.2 kcal/mol

C[C:3](O)=[O:4].[SiH3]C1=[CH:1]C[CH2:2]1 → C[C:3](O)([CH:1]1C[CH:2]=C1[SiH3])[OH:4] (addition): broken C2-H5; formed C1-C3, H5-O4; barrier 45.8 kcal/mol   reaction energy -0.9 kcal/mol

C[C:3](O)=[O:4].[SiH3][C:1]1=C[CH2:2]C1 → C[C:3](O)([C:1]1([SiH3])C=[CH:2]C1)[OH:4] (addition): broken C2-H5; formed C1-C3, H5-O4; barrier 46.0 kcal/mol   reaction energy +3.2 kcal/mol